Calculated relative energies of isomers, eV (electronic energies, gas phase; best shapes found)

isomer,energy
CC(=O)N[C@H]1CC[C@H](C#N)C1=O,0.00
C/C(O)=N\[C@H]1CC[C@H](C#N)C1=O,0.57 ± 0.04
C=CC(C#N)/C(O)=C/NC(C)=O,1.00 ± 0.04
CCC(C#N)C(=O)/C=N/C(C)=O,1.10 ± 0.04
CC(=O)N1[C@H]2CC[C@H](C#N)[C@]21O,1.22 ± 0.04
CC(=O)/N=C/CCC([C]O)C#N,3.41 ± 0.04

isomer,energy
O=C1NC([SiH2]Cl)CC1(Cl)Cl,0.00
O=C1NC([SiH3])(Cl)CC1(Cl)Cl,1.61 ± 0.03
OC1=NC([SiH3])(Cl)CC1(Cl)Cl,2.10 ± 0.03

isomer,energy
CC(C)(C)C1CCCC1=O,0.00
CC(C)(C)C1CCC(=O)C1,0.01 ± 0.02
CC(C)(C)C1=C(O)CCC1,0.50 ± 0.02
CC(C)(C)C1CCC=C1O,0.52 ± 0.02
C=CCC(C=O)C(C)(C)C,1.10 ± 0.02
C=CC(C(=C)O)C(C)(C)C,1.29 ± 0.02
C=CC/C(O)=C\C(C)(C)C,1.39 ± 0.02
CC(C)(C)[C@H]1C[C@@H]2C[C@@]21O,1.91 ± 0.02

isomer,energy
CS/C(C(C)=O)=C(\C)CO,0.00
CC(=O)CS/C=C(\C)CO,0.11 ± 0.03
C/C(CO)=C1\SCC1(C)O,0.24 ± 0.03
C=C(C)C(=S)C(C)(O)CO,0.40 ± 0.03

isomer,energy
CCC1CCCC1=O,0.00
CCC1=C(O)CCC1,0.46 ± 0.01
CCC1CCC=C1O,0.51 ± 0.01
CCCC(=C=O)CC,0.99 ± 0.01
CC/C=C/CCC=O,0.99 ± 0.01
CCCCCC=C=O,1.02 ± 0.01
C=CCC(C=O)CC,1.06 ± 0.01
C[C@H]1[C@H]2CCC[C@@]12O,1.07 ± 0.01
C=CC/C(O)=C/CC,1.23 ± 0.01
C=CC(CC)C(=C)O,1.31 ± 0.01
C=CC/C(O)=C\CC,1.31 ± 0.01
CC[C@H]1[C@@H]2CC[C@]12O,1.95 ± 0.01

isomer,energy
CCC(=S)CC(=O)[SiH3],0.00
C/C=C(/S)CC(=O)[SiH3],0.15 ± 0.02
C/C=C1\CC(O)([SiH3])S1,0.23 ± 0.02
C=C[C@]1(S)C[C@@]1(O)[SiH3],0.92 ± 0.02
C/C=C(/S)CC(O)=[SiH2],1.32 ± 0.02